Lowest calculated barriers found (gas phase, electronic energies; products apart)

# S=C1CC[C@@H](CCl)[C@H]1Cl
* SC1=C(Cl)C(CCl)CC1, barrier 213 ± 3 kJ/mol; energy change -9 ± 3 kJ/mol
* S/C(=C\Cl)CC/C=C\Cl, barrier 259 ± 3 kJ/mol; energy change 81 ± 3 kJ/mol
* SC1=CC[C@@H](CCl)[C@H]1Cl, barrier 263 ± 3 kJ/mol; energy change -1 ± 3 kJ/mol
* C=C1CCC(=S)C1Cl.Cl, barrier 273 ± 3 kJ/mol; energy change 78 ± 3 kJ/mol
* C=C(S)C(Cl)C(=C)CCl, barrier 295 ± 9 kJ/mol; energy change 87 ± 3 kJ/mol
* S=C1CCC[C@@H](Cl)[C@H]1Cl, barrier 352 ± 3 kJ/mol; energy change -19 ± 3 kJ/mol